Easiest computed reactions found for N=CCCO, by partner (gas phase, no zero-point energy; relative to separate molecules; products in contact; machine-learned potential, ±0.02 eV)

hydrogen bromide: [Br-].[NH2+]=CCCO, barrier 0.12 eV, ΔE -0.47 eV
hydrogen chloride: NC(Cl)CCO, barrier 0.52 eV, ΔE -0.68 eV
acetic acid: CC(=O)OC(N)CCO, barrier 0.54 eV, ΔE -0.53 eV
imidazole: N[C@@H](CCO)[C@@H]1C=NC=N1, barrier 1.15 eV, ΔE -0.08 eV
2-methoxybutadiene: COC1=CCNC(CCO)C1, barrier 1.26 eV, ΔE -1.15 eV
phosphine: NC(P)CCO, barrier 1.52 eV, ΔE -0.60 eV
ammonia: NC(N)CCO, barrier 1.82 eV, ΔE -0.40 eV
1-methoxybutadiene: C=CCC(OC)OCCC=N, barrier 2.15 eV, ΔE -0.53 eV